Loss of water, calculated (gas phase, no zero-point energy; reactants and products apart; closed-shell steps only; from a machine-learned potential, ±0.6 kcal/mol)

(reaction energy, barrier; kcal/mol)
C[C@]1(O)C[C@H](S)C1>>CC1=CC(S)C1.O  +16.9  72.8
CC(=N)C(O)=C=CO>>CC(=N)C#CC=O.O  +12.8  39.0
C[C@@H](O)[C@@]1(C)N[C@@H](CF)P1S>>C=C[C@@]1(C)N[C@@H](CF)P1S.O  +16.3  76.7
CO[C@@]([SiH3])(Br)[C@](C)(O)CF>>C=C(CF)C([SiH3])(Br)OC.O  +21.0  70.7
O=CO.OCF>>O.OCF.[C-]#[O+]  +9.0  46.0
N#CO[Si@@H]1CC[C@H](O)C1>>N#CO[SiH]1C=CCC1.O  +12.1  66.5